Easiest reactions found, calculated (gas phase, no zero-point energy; reactants and products apart; closed-shell steps only; machine-learned potential, ±0.5 kcal/mol)

Start: CN.CO.O
- C=N.CO.O.[H][H]: activation energy 61 kcal/mol   ΔE 33 kcal/mol